Isomers by computed energy, eV (gas phase, electronic energies; best shapes found; machine-learned potential, ±0.03 eV)

| isomer | energy |
|---|---|
| Cc1ccc(COC(F)(F)F)o1 | 0.00 |
| CC#CCC(=O)COC(F)(F)F | 1.30 |
| CC#C/C=C(\O)COC(F)(F)F | 1.38 |
| CC#CC/C(O)=C\OC(F)(F)F | 1.74 |
| CC1=C=CC(COC(F)(F)F)O1 | 2.89 |

---

| isomer | energy |
|---|---|
| N=C=C[C@@]1(ON)SNN[C@@H]1N | 0.00 |
| NC#C[C@@]1(ON)SNN[C@@H]1N | 0.57 |
| NC=C=C(ON)C(N)NN=S | 0.69 |
| N=C=C=C(ON)C(N)NNS | 1.34 |
| NC#C[C@@]1(ON)SN[N-][C@@H]1[NH3+] | 2.74 |

---

| isomer | energy |
|---|---|
| CCCC(=O)CN=[N+]=[N-] | 0.00 |
| C=N/N=N\C(=O)CCC | 0.64 |
| CCCC(=O)/C=N\N=N | 0.72 |
| CCCC12CN=NN1O2 | 1.97 |

---

| isomer | energy |
|---|---|
| CC1CC(=O)C[SiH2]O1 | 0.00 |
| CC(=O)/C=C(\O)C[SiH3] | 1.40 |
| CC(=O)CC(=O)C[SiH3] | 1.54 |
| CC(=O)/C=C(/O)C[SiH3] | 1.79 |
| CC(=O)C/C(O)=C/[SiH3] | 1.87 |
| CC1(O)C/C(=C/[SiH3])O1 | 2.47 |